Lowest calculated barriers found (electronic energies, gas phase; relative to separate molecules; products apart, ions in contact)

reaction, barrier, reaction energy (kcal/mol)
C[C@H](O[C@@H](O)C=O)C(C)(C)O>>CC(O)C(C)(C)O.O=CC=O  48.6 ± 0.5  +17.6 ± 0.4
C[C@H](O[C@@H](O)C=O)C(C)(C)O>>CC(=O)C(C)(C)O.O/C=C/O  59.1 ± 0.4  +18.7 ± 0.5
C[C@H](O[C@@H](O)C=O)C(C)(C)O>>C[C@@H](O)C(C)(C)O[C@@H](O)C=O  76.8 ± 0.4  +1.4 ± 0.4
C[C@H](O[C@@H](O)C=O)C(C)(C)O>>CC(O/C(O)=C\O)C(C)(C)O  81.8 ± 0.4  +9.7 ± 0.4
C[C@H](O[C@@H](O)C=O)C(C)(C)O>>CC(O)C(C)(C)O.[C-]#[O+].[CH]O  83.3 ± 0.5  +75.0 ± 0.5
C[C@H](Br)[C@H]1OCCP1C>>Br.C/C=C1/OCCP1C  54.5 ± 0.7  +16.7 ± 0.7
C[C@H](Br)[C@H]1OCCP1C>>Br.C=CC1OCCP1C  55.2 ± 0.7  +23.2 ± 0.7
C[C@H](Br)[C@H]1OCCP1C>>C=O.C=P(C)=CC(C)Br  75.1 ± 0.7  +60.9 ± 0.6
C[C@H](Br)[C@H]1OCCP1C>>C=CP(C)[C@H](O)[C@H](C)Br  78.2 ± 0.6  +11.9 ± 0.6
C[C@H](Br)[C@H]1OCCP1C>>CP1CCOC(C)(Br)C1  99.3 ± 0.7  -6.6 ± 0.6
[O-]CCC(Cl)c1ccccc1>>OCC[C-](Cl)c1ccccc1  11.6 ± 0.8  +2.2 ± 0.8
[O-]CCC(Cl)c1ccccc1>>OCCC(Cl)c1[c-]cccc1  12.7 ± 0.8  +12.0 ± 0.8
[O-]CCC(Cl)c1ccccc1>>[Cl-].c1ccc(C2CCO2)cc1  12.8 ± 0.8  -22.4 ± 0.8
[O-]CCC(Cl)c1ccccc1>>C=Cc1ccccc1.C=O.[Cl-]  15.8 ± 0.8  -21.4 ± 0.8
[O-]CCC(Cl)c1ccccc1>>OC/C=C/c1ccccc1.[Cl-]  34.7 ± 0.8  -38.2 ± 0.8
[O-]CCC(Cl)c1ccccc1>>OC/C=C\c1ccccc1.[Cl-]  42.3 ± 0.8  -36.9 ± 0.8
[O-]CCC(Cl)c1ccccc1>>C1CO1.Cl[CH-]c1ccccc1  52.6 ± 0.8  +39.2 ± 0.8
[O-]CCC(Cl)c1ccccc1>>O[CH-]CC(Cl)c1ccccc1  61.7 ± 0.8  +36.7 ± 0.8
CCC(=O)C#N.CNC(N)Cl>>CC[C@](O)(C#N)N(C)[C@H](N)Cl  32.1 ± 0.8  -9.1 ± 0.8
CCC(=O)C#N.CNC(N)Cl>>CCC([O-])=C=[NH+]C(N)(Cl)NC  83.8 ± 2.2  +22.3 ± 0.8